Computed reactions, easiest found (gas phase, electronic energies; relative to separate molecules; products apart, ions in contact; closed-shell steps only)

CC(Br)/C=N/CN

| product | barrier (kcal/mol) | reaction energy (kcal/mol) | kind |
|---|---|---|---|
| C=C/C=[NH+]/CN.[Br-] | 57.3 ± 0.5 | +9.5 ± 0.5 | loss of bromide |
| C/C=C/NC=[NH2+].[Br-] | 57.4 ± 0.5 | -5.3 ± 0.5 | loss of bromide |
| Br.CC=C=NCN | 69.7 ± 2.1 | +27.3 ± 0.5 | loss of hydrogen bromide |
| NC/N=C/CCBr | 72.6 ± 0.5 | +2.5 ± 0.5 |  |

BC/C=C(/C)F.FC1(Cl)CO1

| product | barrier (kcal/mol) | reaction energy (kcal/mol) | kind |
|---|---|---|---|
| C/C(F)=C/CBOC(C)(F)Cl | 23.8 ± 0.9 | -86.5 ± 0.8 |  |

C=CSCCBr.OC1C=C1CF

| product | barrier (kcal/mol) | reaction energy (kcal/mol) | kind |
|---|---|---|---|
| C[C@@H](SCCBr)[C@@H]1/C(=C/F)[C@H]1O | 40.8 ± 0.8 | -33.9 ± 0.8 | addition |

C#CCN1COCCC1=O

| product | barrier (kcal/mol) | reaction energy (kcal/mol) | kind |
|---|---|---|---|
| C=C=COC1=NCOCC1 | 48.0 ± 0.7 | +14.7 ± 0.7 | [3,3] sigmatropic shift |
| C=C=C.O=C1CCOC=N1 | 58.8 ± 0.7 | +12.7 ± 0.7 |  |
| C#CCN(CO)C(=O)C=C | 72.6 ± 0.7 | +9.6 ± 0.7 |  |
| C#CC[NH+]1COCC=C1[O-] | 78.2 ± 0.7 | +39.3 ± 0.7 | hydrogen shift |
| C#CC/N=C/OCCC=O | 79.0 ± 0.7 | +22.1 ± 0.7 |  |
| OC12C=C=CN1COCC2 | 89.6 ± 0.7 | +39.0 ± 0.7 |  |

C=CCCC(C)(Cl)CC

| product | barrier (kcal/mol) | reaction energy (kcal/mol) | kind |
|---|---|---|---|
| C=CCCC(=C)CC.Cl | 48.0 ± 0.6 | +21.5 ± 0.6 | loss of hydrogen chloride |
| C=CCC/C(C)=C/C.Cl | 48.6 ± 0.6 | +20.1 ± 0.6 | loss of hydrogen chloride |
| C=CC/C=C(\C)CC.Cl | 51.4 ± 0.6 | +20.6 ± 0.6 | loss of hydrogen chloride |
| C=CCC/C(C)=C\C.Cl | 52.0 ± 0.6 | +20.1 ± 0.6 | loss of hydrogen chloride |
| C[C@@H]1CC[C@](C)(Cl)[C@@H]1C | 88.0 ± 0.7 | -17.9 ± 0.6 |  |
| CC[C@@]1(Cl)CC[C@@H](C)C1 | 93.7 ± 0.7 | -17.7 ± 0.6 |  |
| C[C@@H]1CCCC[C@@]1(C)Cl | 102.8 ± 0.7 | -22.4 ± 0.6 |  |

CNSC(C)(C)N

| product | barrier (kcal/mol) | reaction energy (kcal/mol) | kind |
|---|---|---|---|
| C[NH+]([S-])C(C)(C)N | 58.1 ± 2.1 | +11.0 ± 0.5 | [1,2] shift of a group |
| C=C(C)SNC.N | 73.4 ± 0.5 | +18.7 ± 0.5 | loss of ammonia |
| C.CNSC(C)=N | 87.8 ± 2.1 | +11.3 ± 0.5 | loss of methane |